Easiest reactions found, calculated (electronic energies, gas phase)

Reactions of C[Si](C)(N)C1(S)CN1N
→ C=C(S)N(N)[Si](C)(C)N: activation energy 139 ± 9 kJ/mol, reaction energy -105 ± 3 kJ/mol
→ CN(N)C(=S)[Si](C)(C)N: activation energy 252 ± 3 kJ/mol, reaction energy -102 ± 3 kJ/mol